Calculated reaction path (electronic energies, gas phase; ±0.7 kcal/mol)

Brc1ccccc1.C=[OH+] → Br[C@@]12C=C[C@@H](C=C1)[OH+]C2 ([4+2] cycloaddition)

Reactant (Å):
C 0.01 1.05 -1.32
C 0.94 0.06 -1.07
C 1.22 -0.30 0.26
C 0.62 0.40 1.33
C -0.31 1.39 1.06
C -0.63 1.71 -0.26
Br 2.54 -1.59 0.62
H -0.21 1.34 -2.34
H 1.46 -0.44 -1.87
H 0.89 0.15 2.35
H -0.77 1.92 1.87
H -1.35 2.49 -0.46
C -0.66 -1.76 0.24
O -1.74 -1.11 0.04
H -0.46 -2.01 1.27
H -0.14 -2.25 -0.57
H -1.91 -0.93 -0.90

Transition state (Å), 16.3 kcal/mol above it:
C -0.56 0.51 -1.60
C 0.09 -0.65 -1.47
C 0.41 -1.04 -0.06
C -0.77 -0.89 0.85
C -1.43 0.27 0.72
C -0.91 1.14 -0.33
Br 1.28 -2.74 0.09
H -0.75 1.01 -2.54
H 0.52 -1.21 -2.29
H -0.95 -1.61 1.63
H -2.23 0.60 1.36
H -1.20 2.18 -0.35
C 1.44 0.05 0.42
O 0.81 1.36 0.30
H 2.30 0.05 -0.24
H 1.72 -0.12 1.45
H 0.72 1.74 1.18

Product (Å), at 15.7 kcal/mol:
C -0.53 0.51 -1.59
C 0.09 -0.66 -1.47
C 0.43 -1.04 -0.05
C -0.77 -0.90 0.85
C -1.40 0.28 0.73
C -0.78 1.17 -0.28
Br 1.31 -2.74 0.10
H -0.78 1.00 -2.51
H 0.43 -1.27 -2.30
H -1.02 -1.67 1.57
H -2.24 0.60 1.32
H -1.12 2.20 -0.31
C 1.44 0.04 0.41
O 0.74 1.36 0.28
H 2.30 0.10 -0.24
H 1.72 -0.08 1.45
H 0.68 1.76 1.16

Changing bonds at start, saddle and product (Å; atoms numbered as listed): C3–C13 2.38, 1.58, 1.55; C6–O14 3.04, 1.84, 1.63


O=[N+]([O-])Nc1ccc(F)cc1 → [O-]/[N+](O)=N\c1ccc(F)cc1 ([1,3] hydrogen shift)

Reactant (Å):
C -1.55 1.19 -0.11
C -1.00 0.01 -0.58
C 0.33 -0.29 -0.28
C 1.10 0.58 0.47
C 0.56 1.78 0.92
C -0.76 2.05 0.63
N 0.93 -1.47 -0.81
N 0.47 -2.72 -0.35
O -0.67 -2.80 0.03
O 1.28 -3.62 -0.44
F -1.29 3.20 1.07
H -2.58 1.45 -0.31
H -1.58 -0.67 -1.17
H 2.13 0.33 0.70
H 1.14 2.48 1.50
H 1.93 -1.51 -0.80

Transition state (Å), 36.1 kcal/mol above it:
C -1.57 1.19 0.08
C -1.04 -0.05 -0.25
C 0.32 -0.29 -0.05
C 1.15 0.70 0.47
C 0.62 1.94 0.80
C -0.73 2.16 0.61
N 0.97 -1.50 -0.38
N 0.36 -2.63 -0.66
O -0.81 -2.91 -0.71
O 1.36 -3.45 -0.89
F -1.25 3.35 0.93
H -2.61 1.40 -0.06
H -1.68 -0.82 -0.66
H 2.20 0.50 0.62
H 1.24 2.72 1.22
H 1.93 -2.31 -0.60

Product (Å), at 6.2 kcal/mol:
C -1.63 1.16 0.16
C -1.06 -0.06 -0.18
C 0.32 -0.25 -0.03
C 1.11 0.80 0.46
C 0.54 2.02 0.81
C -0.82 2.17 0.65
N 1.07 -1.40 -0.32
N 0.48 -2.44 -0.71
O -0.68 -2.71 -0.93
O 1.36 -3.50 -0.94
F -1.38 3.34 0.98
H -2.69 1.33 0.05
H -1.68 -0.85 -0.56
H 2.17 0.64 0.57
H 1.14 2.83 1.19
H 2.22 -3.10 -0.73

Bond lengths, start to saddle to product (Å; atoms in order): N7–H16 1.01, 1.28, 2.09; O10–H16 2.24, 1.31, 0.97


C=CC(=C)C(=C)S → C=C/C(C)=C1\CS1

Reactant (Å):
C -0.17 -0.19 2.38
C -0.21 0.47 1.22
C -0.34 -0.19 -0.10
C -1.20 -1.19 -0.28
C 0.52 0.34 -1.18
C 1.64 1.04 -0.92
S 0.14 -0.03 -2.86
H -0.19 -1.28 2.41
H -0.10 0.33 3.32
H -0.14 1.55 1.22
H -1.84 -1.52 0.52
H -1.28 -1.70 -1.23
H 2.24 1.44 -1.72
H 1.97 1.18 0.09
H -1.19 0.11 -2.76

Transition state (Å), 40.3 kcal/mol above it:
C -0.57 -0.24 2.29
C -0.03 0.37 1.22
C -0.11 -0.15 -0.12
C -1.06 -1.12 -0.54
C 0.61 0.47 -1.21
C 1.66 1.32 -1.02
S 0.02 0.06 -2.79
H -1.06 -1.20 2.21
H -0.52 0.21 3.27
H 0.48 1.31 1.36
H -1.89 -1.32 0.12
H -0.67 -2.01 -1.03
H 2.08 1.86 -1.86
H 2.15 1.40 -0.06
H -1.23 -0.59 -1.72

Product (Å), at 1.0 kcal/mol:
C -0.56 -0.25 2.29
C 0.06 0.28 1.23
C -0.17 -0.13 -0.16
C -1.19 -1.18 -0.47
C 0.55 0.44 -1.12
C 1.60 1.40 -1.43
S 0.82 0.46 -2.83
H -1.29 -1.04 2.19
H -0.35 0.11 3.29
H 0.79 1.07 1.37
H -2.17 -0.90 -0.07
H -0.92 -2.14 -0.01
H 1.37 2.45 -1.41
H 2.62 1.13 -1.22
H -1.28 -1.32 -1.54

Changing bonds at start, saddle and product (Å; atoms numbered as listed): S7–H15 1.34, 1.77, 3.05; C4–H15 2.80, 1.31, 1.09; C6–S7 2.67, 2.72, 1.85